Isomers by computed energy, kcal/mol (gas phase, electronic energies; best shapes found; from a machine-learned potential)

| isomer | energy |
|---|---|
| C=C=CP(Br)N=O | 0.0 |
| BrP1C=C=CON1 | 1.1 ± 2.1 |
| C#CC1ONP1Br | 3.8 ± 2.1 |
| C#CC1=[PH](Br)NO1 | 35.2 ± 2.1 |

---

| isomer | energy |
|---|---|
| CC(C)N=C=O | 0.0 |
| CC1CC(=O)N1 | 8.8 ± 0.4 |
| CC1CC(O)=N1 | 24.1 ± 0.4 |
| CC1C=C(O)N1 | 40.7 ± 0.4 |

---

| isomer | energy |
|---|---|
| Nc1ccc(C2CC(=O)N2)cc1 | 0.0 |
| Nc1ccc(C(N)C=C=O)cc1 | 17.6 ± 0.8 |
| N=C1C=CC(C2CC(=O)N2)=CC1 | 27.3 ± 0.8 |
| C=C1NC=C2C=CC(N)=CC2O1 | 35.8 ± 0.9 |

---

| isomer | energy |
|---|---|
| CCC1CCOCSC1 | 0.0 |
| C=CC(CC)CSCO | 9.6 ± 0.6 |
| C=C(CC)CCOCS | 15.2 ± 0.6 |
| C=[O+]CCC(CC)C[S-] | 68.1 ± 2.1 |